Computed activation energies (electronic energies, gas phase; ±0.03 eV)

reactant: C[C@@:1]1(N)/C(=[CH:2]/Br)CC[C@H:3]1[SH:4]
product: C/[C:1](N)=C(/CC[CH:3]=[S:4])[CH2:2]Br
bonds: broken C1–C3, S4–H5; formed C2–H5
barrier: 2.11 eV

reactant: C[C@@]1(N)/C(=C/Br)C[CH2:1][C@H:2]1[SH:3]
product: CC1(N)/C(=C/Br)C[CH:1]=[CH:2]1.[SH2:3]
bonds: broken C1–H4, C2–S3; formed S3–H4
barrier: 3.12 eV

reactant: S[C@@H]1CC/C(=C\Br)[C@@:2]1([CH3:1])[NH2:3]
product: SC1CC/C(=C\Br)[C:2]1=[CH2:1].[NH3:3]
bonds: broken C1–H4, C2–N3; formed N3–H4
barrier: 3.28 eV

reactant: C[C@@]1(N)/C(=C/Br)C[CH2:1][C@H:2]1[SH:3]
product: CC(N)(/C(=C/Br)C[CH3:1])[CH:2]=[S:3]
bonds: broken C1–C2, S3–H4; formed C1–H4
barrier: 3.35 eV

reactant: C[C@:1]1([NH2:2])[C@H](S)CC/[C:3]1=C\Br
product: C[C:1](C(S)CC/[CH:3]=C\Br)=[NH:2]
bonds: broken C1–C3, N2–H4; formed C3–H4
barrier: 4.15 eV